Loss of methylamine, calculated (gas phase, no zero-point energy; products apart; closed-shell steps only; ±0.03 eV)

reaction energy in eV
CN/C(N)=C(/C)C(F)NC → C/N=C(N)/C(C)=C/F.CN: 0.66
CCC1(NC)CC(=O)N(C)N1 → CCC1=NN(C)C(=O)C1.CN: 0.23
CNC(=N)C(O)(CN)OC → CN.COC(O)(C#N)CN: 1.14
CCC(F)(CN)NC → C/C=C(\F)CN.CN: 1.14
CCC(F)(CN)NC → CC/C(F)=C\N.CN: 1.16
NCC1NN=C1C=O → CN.O=CC1=NN=C1: 2.33
CNC(=N)C(O)(CN)OC → CN.CNC(=N)C(=O)OC: 0.25